Easiest reactions found, calculated (electronic energies, gas phase; relative to the pair in contact; products in contact; ±1 kcal/mol)

Start: COP(=O)(OC)OCC(=O)O.O=N[O-]

| product | reaction energy (kcal/mol) | barrier (kcal/mol) |
|---|---|---|
| COP(=O)([O-])OC.O=NOCC(=O)O | -4.5 | 18.8 |